Computed reactions and their energies (electronic energies, gas phase; relative to separate molecules; products apart, ions in contact; from a machine-learned potential)

reactant: C=C(C)SC/C=C/N
product: C=CC(N)CC(C)=S
reaction energy: 1 ± 2 kJ/mol

reactant: C=C(C)SC/C=C/N
product: C=CC(N)SC(=C)C
reaction energy: 21 ± 2 kJ/mol

reactant: C=C(C)SC/C=C/N
product: C=C(C)SCCC=N
reaction energy: -1 ± 2 kJ/mol

reactant: C=C(C)SC/C=C/N
product: C=C=C.N/C=C/CS
reaction energy: 157 ± 2 kJ/mol

reactant: C=C(C)SC/C=C/N
product: CC1=CC(CN)CS1
reaction energy: -75 ± 2 kJ/mol

reactant: COCSC(P)(C#N)CN
product: COC=S.N=C=C(P)CN
reaction energy: 118 ± 3 kJ/mol

reactant: COCSC(P)(C#N)CN
product: C=N.COCSC(P)=C=N
reaction energy: 180 ± 3 kJ/mol

reactant: COCSC(P)(C#N)CN
product: COCS.N#CC(=P)CN
reaction energy: 79 ± 3 kJ/mol

reactant: COCSC(P)(C#N)CN
product: COCSC1(P)CNC1=N
reaction energy: 44 ± 3 kJ/mol

reactant: C=C(/N=C/C)OCC
product: CCOC1=NC(C)C1
reaction energy: -9 ± 2 kJ/mol

reactant: C=C(/N=C/C)OCC
product: C/C=N/C(C)=O.C=C
reaction energy: 14 ± 2 kJ/mol

reactant: C=C(/N=C/C)OCC
product: C=C/N=C(\C)OCC
reaction energy: -29 ± 2 kJ/mol

reactant: C=C(/N=C/C)OCC
product: C=C.C=C(O)/N=C/C
reaction energy: 78 ± 2 kJ/mol

reactant: OCOC#CC=C=S
product: C=O.O=C=CC=C=S
reaction energy: -52 ± 2 kJ/mol

reactant: OCOC#CC=C=S
product: C=O.OC#CC=C=S
reaction energy: 72 ± 2 kJ/mol

reactant: CCN1C=C1C.S=C=C1COO1
product: CC[NH+]1C=C1C.O=CC([O-])=C=S
reaction energy: -334 ± 4 kJ/mol

reactant: CCN1C=C1C.S=C=C1COO1
product: C=O.CC[N+]1(C([O-])=C=S)C=C1C
reaction energy: -270 ± 9 kJ/mol

reactant: CC/C(=C/O)C(C)(C)N
product: CCC(C=O)=C(C)C.N
reaction energy: 35 ± 3 kJ/mol

reactant: CC/C(=C/O)C(C)(C)N
product: CCC(C=O)C(C)(C)N
reaction energy: -10 ± 3 kJ/mol

reactant: CC/C(=C/O)C(C)(C)N
product: C.CC/C(C=O)=C(\C)N
reaction energy: 6 ± 3 kJ/mol